Lowest calculated barriers found (gas phase, no zero-point energy; products apart; machine-learned potential, ±0.6 kcal/mol)

reactant: CC(N)(C=C=CBr)CCl
product: C#CCBr.CC(=N)CCl
barrier: 51.4 kcal/mol
reaction energy: +20.7 kcal/mol

reactant: CC(N)(C=C=CBr)CCl
product: C#CCBr.C/C(N)=C\Cl
barrier: 62.9 kcal/mol
reaction energy: +24.5 kcal/mol

reactant: CC(N)(C=C=CBr)CCl
product: C=C(C=C=CBr)CCl.N
barrier: 74.8 kcal/mol
reaction energy: +16.0 kcal/mol

reactant: CC(N)(C=C=CBr)CCl
product: CC(=N)C=C=CBr.CCl
barrier: 104.2 kcal/mol
reaction energy: +17.0 kcal/mol